[3,3] sigmatropic shift: 15 computed examples (gas phase, no zero-point energy; closed-shell steps only; from a machine-learned potential, ±0.6 kcal/mol)

(barrier, reaction energy; kcal/mol)
C=C(C)ONC#COC(=C)F | C=C(F)OC(=C=N)CC(C)=O | 11 | -74
C=C=CN(O)C(=C)O | C#CCC/C(O)=N\O | 30 | -22
C=CCN/C=C/O | C=CCC(O)C=N | 32 | -14
C=CNC(C=C)CF | N=CCC/C=C/CF | 34 | -8
C=CC(C=O)N/C=C/OC | COC(C=N)C/C=C/C=O | 36 | -12
C=CNC(C=C)CCl | N=CCC/C=C\CCl | 36 | -6
C=COC(F)(S)C(=C)C | C/C(CCC=O)=C(/F)S | 36 | -13
C=CCN/C=C\C1CCC1 | C=CCC(C=N)C1CCC1 | 37 | -8
C=CNC(C#N)C=C | N#C/C=C/CCC=N | 37 | -12
C=CC(S)N/C=C/C(C)=O | CC(=O)C(C=N)C/C=C/S | 39 | -1
C=CN[C@H](C=C)[C@@H]1CO1 | N=CCC/C=C/C1CO1 | 39 | -9
C=CC(S)N/C=C/C(N)=O | N=CC(C/C=C\S)C(N)=O | 40 | -6
C=CCN/C=C/C=O | C=CCC(C=N)C=O | 45 | +3
C=CNC(C=C)C(=O)OC | C=C/C=C(\OC)OCC=N | 59 | +28
C=NC1CN=C(Cl)O1 | C=NC1(Cl)CN=CO1 | 66 | -1